Computed activation energies (electronic energies, gas phase; ±3 kJ/mol)

CCC(=O)C(O)(Cl)NC

| product | barrier (kJ/mol) | kind |
|---|---|---|
| CCC(=O)/C(O)=N/C.Cl | 73 | loss of hydrogen chloride |
| CCC(O)(Cl)/C(O)=N/C | 83 |  |
| CCC(=O)C([O-])(Cl)[NH2+]C | 144 | [1,3] hydrogen shift |
| CCC(=O)/C(Cl)=N\C.O | 283 | loss of water |
| C/C=C(\O)C(O)(Cl)NC | 338 | [1,3] hydrogen shift |